Calculated reaction energies (gas phase, electronic energies; products apart; closed-shell steps only; machine-learned potential, ±2 kJ/mol)

C=C=C(O)/C=C(/C)N
* C=C/C(O)=C\C(C)=N, ΔE -66 kJ/mol
* C=C=C=CC(C)=N.O, ΔE 83 kJ/mol

O=C1NCC(O)(S)S1
* O.O=C1NCC(=S)S1, ΔE 16 kJ/mol
* O=C(S)NCC(O)=S, ΔE 2 kJ/mol
* O=C1CNC(=O)S1.S, ΔE 6 kJ/mol
* O=C(S)CNC(=O)S, ΔE -3 kJ/mol
* O=C(S)CNC(O)=S, ΔE 33 kJ/mol
* OC1=NCC(O)(S)S1, ΔE 52 kJ/mol
* CNC(=O)SC(O)=S, ΔE -2 kJ/mol

CC(C)ONCO
* C=O.CC(C)ON, ΔE 91 kJ/mol
* C=NOC(C)C.O, ΔE 23 kJ/mol
* CC(C)O.NC=O, ΔE -168 kJ/mol
* C=CC.OCNO, ΔE 85 kJ/mol